Computed reactions, easiest found (gas phase, no zero-point energy; reactants and products apart; machine-learned potential, ±3 kJ/mol)

C/C(=[NH+]/CCl)O[B-](F)(F)F
  CC(F)(NCCl)OB(F)F   activation energy 140 kJ/mol, energy change 102 kJ/mol
  C=[NH+]C(=C)O[B-](F)(F)F.Cl   activation energy 257 kJ/mol, energy change 199 kJ/mol
  C=C([NH2+]CCl)O[B-](F)(F)F   activation energy 350 kJ/mol, energy change 133 kJ/mol
  C.FB(F)F.O=C=NCCl   activation energy 406 kJ/mol, energy change 144 kJ/mol

CC(C)=C=C=O.[SiH3]CC=S
  C=C(C)C(=C=O)C(S)C[SiH3]   activation energy 39 kJ/mol, energy change -136 kJ/mol
  CC(C)(C=C=O)S/C=C/[SiH3]   activation energy 77 kJ/mol, energy change -135 kJ/mol
  CC(C)=C=C(O)S/C=C/[SiH3]   activation energy 133 kJ/mol, energy change -45 kJ/mol